Isomers, calculated energies in kJ/mol (gas phase, electronic energies; best shapes found)

| isomer | energy |
|---|---|
| O=C(CCl)CC(F)S | 0 |
| O[C@@]1(CCl)C[C@@H](F)S1 | 14 ± 2 |
| O/C(=C/C(F)S)CCl | 43 ± 2 |

| isomer | energy |
|---|---|
| C=CC1=CSCC(C)N1 | 0 |
| C/C=C1/N[C@@H](C)[C@@H]2S[C@H]12 | 11 ± 3 |
| C=C/C(=C/S)NC(=C)C | 73 ± 3 |
| C=CCS/C=C(\N)C=C | 73 ± 3 |
| C=CCSCC(=N)C=C | 94 ± 3 |
| C/C=C1/C=[S+]CC(C)[N-]1 | 165 ± 9 |

| isomer | energy |
|---|---|
| C[Si](C)(C)CC=S | 0 |
| C=C(S)[Si](C)(C)C | 10 ± 2 |
| C[Si](C)(C)/C=C\S | 18 ± 2 |

| isomer | energy |
|---|---|
| CC[C@@]1(C)S[C@H](C)C(F)=C1C | 0 |
| CC[C@@]1(C)SC(C)=C(F)[C@@H]1C | 6 ± 3 |
| C=C1S[C@@](C)(CC)[C@@H](C)[C@@H]1F | 11 ± 3 |
| C=C1S[C@@](C)(CC)[C@@H](C)[C@H]1F | 12 ± 3 |
| CC/C(C)=C(/C)C(F)C(C)=S | 81 ± 3 |
| C=C(CC)[C@@]1(C)[C@H](F)[C@]1(C)S | 142 ± 3 |